Calculated reaction energies (gas phase, no zero-point energy; reactants and products apart; closed-shell steps only; machine-learned potential)

**C=CCONC.CC1=CCO1**
1. C=C1OC[C@@H]1[C@H](C)CONC; ΔE -134 ± 3 kJ/mol
2. CNOCCCC1(C)C=CO1; ΔE -110 ± 3 kJ/mol


**CC(C)(Cl)PN(N)C#CN=N**
1. CC(C)(Cl)/P=[N+](N)\[C-]=C\N=N; ΔE +65 ± 3 kJ/mol
2. CC(C)(Cl)[P-]N([NH3+])C#CN=N; ΔE +157 ± 3 kJ/mol
3. CC(C)(Cl)PN([NH-])C#CN=[NH2+]; ΔE +61 ± 3 kJ/mol
4. C=C(C)PN(N)C#CN=N.Cl; ΔE +86 ± 3 kJ/mol
5. C[C@@]1(Cl)C[C@H](N=N)[C]N(N)P1; ΔE -33 ± 3 kJ/mol
6. CC(C)(Cl)P[N+](=N)/[C-]=C/N=N; ΔE +66 ± 3 kJ/mol


**O=N[C@@]1(F)N2B[C@@]21O**
1. O=C=[BH-]/N=C(/F)[NH+]=O; ΔE -166 ± 9 kJ/mol
2. O=NC1=N[BH-](F)C1=[OH+]; ΔE -90 ± 9 kJ/mol
3. O=NC1(F)NBC1=O; ΔE -151 ± 2 kJ/mol


**C[C@@H]([C@H]1C[C@H]1S)[C@H](C)S**
1. C[C@H]([C@H](C)S)[C@@H](C)C=S; ΔE -27 ± 3 kJ/mol
2. C[C@H](S)[C@@H](C)CCC=S; ΔE -28 ± 3 kJ/mol
3. C=C(CS)[C@H](C)[C@H](C)S; ΔE -26 ± 3 kJ/mol
4. C/C(=C/S)[C@H](C)[C@H](C)S; ΔE -31 ± 3 kJ/mol
5. C=C[C@@H](C)[C@H]1C[C@H]1S.S; ΔE +93 ± 3 kJ/mol
6. C.C[C@H](C=S)[C@H]1C[C@H]1S; ΔE +81 ± 3 kJ/mol


**CC(Br)/C=C\O.O=C(CO)NS**
1. C[C@@H](Br)[C@H](CO)O/C(CO)=N\S; ΔE +16 ± 4 kJ/mol


**S=CC1=NS1**
1. S=CC#[N+][S-]; ΔE -52 ± 1 kJ/mol
2. [S-]C12C=S1#[N+]2; ΔE +66 ± 9 kJ/mol
3. [CH]SSC#N; ΔE -18 ± 2 kJ/mol
4. S=C1N=C1S; ΔE -39 ± 2 kJ/mol
5. N=C1SC1=S; ΔE -82 ± 2 kJ/mol


**O[C@@H]1CC2=C(S)C=C[C@H]21**
1. O[C@@H]1C[C@]12C=CC=C2S; ΔE -40 ± 3 kJ/mol
2. C=C1C(S)=C[C@H]2[C@H](O)[C@@H]12; ΔE -32 ± 3 kJ/mol
3. O[C@@H]1C[C@H]2C(=S)C=C[C@@H]12; ΔE -72 ± 3 kJ/mol


**C=C=C(CNCC)N1C=N1**
1. C=C/C(CNCC)=N\C#N; ΔE -335 ± 3 kJ/mol
2. C=C1N=CN=C1CNCC; ΔE -374 ± 3 kJ/mol
3. C=C=C(CNCC)NC#N; ΔE -258 ± 3 kJ/mol
4. CCNCC#CCC1N=N1; ΔE -97 ± 3 kJ/mol